Reactions found by calculation (electronic energies, gas phase; reactants and products apart; closed-shell steps only)

C[C@@]1(F)[C@@H](OP)[C:2](=[CH2:1])[PH:3]1 → C[C@@]1(F)[C@@H](OP)[C@H:2]2[CH2:1][P:3]12 (rearrangement): broken P3–H4; formed C1–P3, C2–H4; Ea = 52.6 ± 2.1 kcal/mol, ΔE -9.0 ± 0.6 kcal/mol

C[C@@]1(F)[C@@H](OP)C(=[CH2:1])[PH:2]1 → C[C@@]1(F)[C@@H](OP)C([CH3:1])=[P:2]1 (rearrangement): broken P2–H3; formed C1–H3; Ea = 57.3 ± 0.6 kcal/mol, ΔE -7.0 ± 0.6 kcal/mol

C=C1[PH:1][C@:2](C)(F)[C@H:3]1OP → C=C(/[P:1]=[C:2](\C)F)[CH2:3]OP (rearrangement): broken P1–H4, C2–C3; formed C3–H4; Ea = 67.1 ± 0.6 kcal/mol, ΔE 5.0 ± 0.6 kcal/mol

C=C1[PH:1][C@:2](C)(F)[C@H:3]1[O:4]P → C=C(/[P:1]=[C:2](/C)F)[CH-:3][OH+:4]P (rearrangement): broken P1–H5, C2–C3; formed O4–H5; Ea = 102.3 ± 0.7 kcal/mol, ΔE 88.2 ± 0.6 kcal/mol

C=[C:1]1[PH:2][C@](C)(F)[C@H:3]1[O:4]P → C=[C:1]=[P:2]C(C)(F)[CH-:3][OH+:4]P (rearrangement): broken C1–C3, P2–H5; formed O4–H5; Ea = 110.4 ± 0.8 kcal/mol, ΔE 91.7 ± 0.6 kcal/mol

C=C[C:1]1(C(=O)OC)[CH2:2][CH2:3]1 → C=C/[C:1](C(=O)OC)=[CH:2]/[CH3:3] (rearrangement): broken C1–C3, C2–H4; formed C3–H4; Ea = 56.7 ± 2.1 kcal/mol, ΔE -6.3 ± 0.4 kcal/mol

COC(=O)[C:2]1(C=[CH2:1])[CH2:3][CH2:4]1 → COC(=O)/[C:2](=C/[CH3:1])[CH:4]=[CH2:3] (rearrangement): broken C2–C3, C4–H5; formed C1–H5; Ea = 61.3 ± 0.4 kcal/mol, ΔE -7.2 ± 0.4 kcal/mol

C=C[C:1]1([C:2](=O)[O:3]C)C[CH2:4]1 → C=C[C:1](C[CH2:4][O:3]C)=[C:2]=O (rearrangement): broken C1–C4, C2–O3; formed O3–C4; Ea = 65.3 ± 2.0 kcal/mol, ΔE 17.9 ± 0.4 kcal/mol

CO[C:3](C1([CH:2]=[CH2:1])CC1)=[O:4] → CO[C@:3]12C3(CC3)[C@H:2]1[CH2:1][O:4]2 (rearrangement): formed C1–O4, C2–C3; Ea = 78.0 ± 0.4 kcal/mol, ΔE 60.9 ± 0.4 kcal/mol

O=C(O[CH3:3])C1([CH:2]=[CH2:1])CC1 → O=C1O[CH2:3][CH:2]([CH3:1])C12CC2 (rearrangement): broken C3–H4; formed C1–H4, C2–C3; Ea = 94.1 ± 0.4 kcal/mol, ΔE -19.1 ± 0.4 kcal/mol

[BH3-][SH+:2][CH2:1][O:3]C(C)=O → CC(=O)[OH:3].[BH3-][S+:2]=[CH2:1] (loss of acetic acid): broken C1–O3, S2–H4; formed O3–H4; Ea = 46.4 ± 0.5 kcal/mol, ΔE 15.8 ± 0.5 kcal/mol

[BH3-][SH+]C[O:1][C:2](=O)[CH3:3] → O=[C:2]=[CH2:3].[BH3-][SH+]C[OH:1] (loss of ketene): broken O1–C2, C3–H4; formed O1–H4; Ea = 76.3 ± 0.5 kcal/mol, ΔE 37.0 ± 0.5 kcal/mol

C/[C:2](=C\C=[CH2:1])C[C:3]#[C:4]C → C[C:2]12C=C[CH2:1][C:4](C)=[C:3]1C2 (rearrangement): formed C1–C4, C2–C3; Ea = 49.8 ± 0.4 kcal/mol, ΔE -1.1 ± 0.4 kcal/mol

C=C/[CH:1]=[C:2](\C)C[C:3]#C[CH3:4] → C=C[CH2:1][C:2]1(C)C[C:3]1=C=[CH2:4] (rearrangement): broken C4–H5; formed C1–H5, C2–C3; Ea = 63.9 ± 0.4 kcal/mol, ΔE 21.2 ± 0.4 kcal/mol

C=[CH:1]/C=C(\C)[CH2:2][C:3]#CC → C=[C:1]=CC(C)=[CH2:2].CC#[CH:3] (fragmentation): broken C1–H4, C2–C3; formed C3–H4; Ea = 98.1 ± 0.4 kcal/mol, ΔE 37.1 ± 0.4 kcal/mol

C(/[SH:2])=[N:3]/C1=[CH:4][S:5]1.OCN1NC1[OH:1] → OCN1NC1[O:1]/[CH:4]=C(\[NH:3]C=[S:2])[SH:5] (two become one): broken O1–H6, S2–H7, C4–S5; formed O1–C4, H6–N3, S5–H7; Ea = 19.1 ± 0.9 kcal/mol, ΔE -47.9 ± 0.8 kcal/mol

Br[C:3]1=[CH:2]CC(CC=[NH:1])C1 → Br[C@@:3]12C[C@@H](CC=[N:1]1)C[CH2:2]2 (rearrangement): broken N1–H4; formed N1–C3, C2–H4; Ea = 86.2 ± 0.7 kcal/mol, ΔE -15.2 ± 0.6 kcal/mol

BrC1=CCC([CH2:3][CH:2]=[NH:1])C1 → BrC1=CCC([CH3:3])C1.[N:1]#[CH:2] (loss of hydrogen cyanide): broken N1–H4, C2–C3; formed C3–H4; Ea = 103.7 ± 0.7 kcal/mol, ΔE 8.6 ± 0.6 kcal/mol